Computed reactions, easiest found (gas phase, no zero-point energy; reactants and products apart; closed-shell steps only; from a machine-learned potential)

Start: CN/C(O)=C/O.N#CC1(F)CN1
1. CNC(=O)[C@@H](O)C(=N)[C@@]1(F)CN1; barrier 7.6 ± 0.8 kcal/mol, energy change -45.1 ± 0.8 kcal/mol
2. CNC(=O)[C@@H](O)/N=C/[C@]1(F)CN1; barrier 28.3 ± 0.9 kcal/mol, energy change -42.4 ± 0.8 kcal/mol
3. CNC(=O)[C@@H](O)/N=C/[C@@]1(F)CN1; barrier 30.1 ± 0.8 kcal/mol, energy change -40.0 ± 0.8 kcal/mol
4. CN[C@@H](O)[C@H](O)[C@H]1N[C@@]1(F)C#N; barrier 85.9 ± 0.8 kcal/mol, energy change -25.4 ± 0.8 kcal/mol


Start: CB/N=C(/F)Cl.O=NC1=CC1=O
1. CBN1[C@@H](C(=C=O)N=O)[C@]1(F)Cl; barrier 21.0 ± 0.8 kcal/mol, energy change -40.8 ± 0.8 kcal/mol


Start: NCN(SN)C(N)ON
1. N=CN(CN)SN.NO; barrier 52.8 ± 0.6 kcal/mol, energy change 10.6 ± 0.6 kcal/mol
2. N=S.NCNC(N)ON; barrier 55.0 ± 0.6 kcal/mol, energy change 36.2 ± 0.6 kcal/mol
3. N.N/C=[N+](\[S-])C(N)ON; barrier 62.7 ± 2.1 kcal/mol, energy change -2.9 ± 0.6 kcal/mol
4. C=N.NOC(N)NSN; barrier 66.8 ± 0.6 kcal/mol, energy change 18.4 ± 0.6 kcal/mol


Start: CNCC(N)=C(C)C
1. C=N.CC(C)=C(C)N; barrier 75.4 ± 2.1 kcal/mol, energy change 15.1 ± 0.6 kcal/mol
2. CNCC(=N)C(C)C; barrier 78.1 ± 0.6 kcal/mol, energy change -3.4 ± 0.6 kcal/mol
3. CN/C=C(\[NH3+])[C-](C)C; barrier 81.8 ± 0.6 kcal/mol, energy change 57.9 ± 0.6 kcal/mol
4. CC(C)=C=N.CNC; barrier 113.4 ± 0.6 kcal/mol, energy change 30.5 ± 0.6 kcal/mol


Start: CC(C)(O)N(N)C/C=N\O
1. CC(C)=O.NNC/C=N\O; barrier 47.1 ± 0.7 kcal/mol, energy change 12.8 ± 0.7 kcal/mol
2. CC(C)(O)N(N)C/C=[NH+]\[O-]; barrier 57.9 ± 0.7 kcal/mol, energy change 10.6 ± 0.7 kcal/mol
3. CC1(C)OC(NO)CN1N; barrier 78.9 ± 0.7 kcal/mol, energy change 1.9 ± 0.7 kcal/mol
4. C#[N+][O-].CN(N)C(C)(C)O; barrier 81.8 ± 0.7 kcal/mol, energy change 33.9 ± 0.7 kcal/mol
5. C.CC(=O)N(N)C/C=N\O; barrier 90.8 ± 0.7 kcal/mol, energy change -3.9 ± 0.7 kcal/mol
6. CC(C)(O)N(N)CC(=N)O; barrier 91.8 ± 0.7 kcal/mol, energy change -40.9 ± 0.7 kcal/mol


Start: CCNC(=C=O)CC
1. CC=N.CCC#CO; barrier 63.6 ± 0.6 kcal/mol, energy change 37.3 ± 0.6 kcal/mol
2. C=C.CCNC#CO; barrier 67.9 ± 0.6 kcal/mol, energy change 55.6 ± 0.6 kcal/mol